C=C(C)C1CO1 with 7 partners: lowest computed barriers found (gas phase, electronic energies; relative to separate molecules; closed-shell steps only; ±0.5 kcal/mol)

| partner | products | barrier (kcal/mol) | reaction energy (kcal/mol) |
|---|---|---|---|
| methylborane | CBC(C)(C)C1CO1 | 2 | -31 |
| phenol | CC(C)([C@@H]1C=CC=CC1=O)[C@H]1CO1 | 34 | -4 |
| isoprene | C=C(C)[C@H](C)CC(=C)[C@H]1CO1 | 36 | -19 |
| hydrogen peroxide | CC(C)(OO)C1CO1 | 41 | -21 |
| pyridine | C[C@@]1([C@H]2CO2)CC2C=CN1C=C2 | 42 | +15 |
| ethanol | CCOC(C)(C)C1CO1 | 49 | -18 |
| ammonia | C=C(C)C(N)CO | 50 | -27 |